[R]C1CC(=O)NC1=O: computed barriers for 40 substituents R (electronic energies, gas phase; closed-shell steps only; lowest routes found; machine-learned potential, ±3 kJ/mol)

R = bromo: O=C1CC(Br)C(=O)N1 → O=C=NC(=O)CCBr

barrier, reaction energy (kJ/mol)
trimethylsilyl: 442, 92
4-aminophenyl: 447, 75
phenyl: 448, 73
dimethylphosphino: 448, 86
2-thienyl: 448, 70
aminomethyl: 450, 86
isopropenyl: 451, 77
silyl: 451, 80
2-furyl: 451, 71
allyl: 451, 82
hydroxymethyl: 451, 84
vinyl: 452, 76
ethyl: 454, 81
isopropyl: 454, 83
acetyl: 454, 72
cyclobutyl: 454, 81
tert-butyl: 455, 80
methyl: 455, 81
4-pyridyl: 455, 69
2-oxopropyl: 456, 82
dimethylamino: 456, 76
hydroxy: 457, 71
cyano: 458, 55
H: 458, 74
dihydroxyboryl: 459, 115
oxiranyl: 459, 77
bromo: 459, 63
chloromethyl: 460, 74
carboxymethyl: 460, 83
fluoromethyl: 461, 75
benzyl: 461, 81
carbamoyl: 462, 81
chloro: 462, 61
cyanomethyl: 462, 70
trifluoromethyl: 465, 58
difluoromethyl: 466, 74
methoxymethyl: 466, 86
fluoro: 470, 61
methoxy: 470, 71
trifluoromethoxy: 471, 58